Calculated reactions (gas phase, electronic energies; relative to separate molecules; closed-shell steps only)

product, barrier (kJ/mol)

**NC1=NC(CBr)=C=CC1**
Nc1cccc(CBr)n1	180 ± 3
C=CC#CCBr.N#CN	181 ± 3  (retro-[4+2] cycloaddition)
N=C1CC=C=C(CBr)N1	192 ± 3  ([1,3] hydrogen shift)
NC1CC#CC(CBr)=N1	271 ± 3  ([1,5] hydrogen shift)
**CC/C(C)=C\C(C)(F)CC**
C/C=C(C)\C=C(\C)CC.F	239 ± 3  (loss of hydrogen fluoride)
CC[C@@]1(C)CC[C@@](C)(F)C1	420 ± 3
CC[C@@]1(C)CC[C@](C)(F)C1	433 ± 3
**CNC(N)SN.COCN=C=N**
CNC(N)(SN)/C(N)=N\COC	305 ± 4  (addition)
**C=C(C)SOS.N=CC(Br)CO**
C[C@@H](C[C@@](Br)(C=N)CO)SOS	295 ± 4  (addition)
**O=CC1(C(=O)C=S)CC=N1**
C=C/N=C(\C=O)C(=O)C=S	120 ± 3  (ring opening)
C=C/N=C(/C=O)C(=O)C=S	139 ± 3  (ring opening)
O=C=CSC1CC(C=O)=N1	148 ± 3  ([3,3] sigmatropic shift)
O=C[C@@]12C[C@@H](N1)C(=S)C2=O	214 ± 3
O=C(C=S)[C@@]12C=CN1[C@H]2O	223 ± 3
O=CC1(C(O)=C=S)CC=N1	297 ± 9  ([1,3] hydrogen shift)
O=C[C@@]12C[C@H]3OC1=CSN32	305 ± 3
[C-]#[N+]C(C)(C=O)C(=O)C=S	329 ± 3
**C=CC/N=C(/C)[SiH2]N=C**
C=C/C=N/C1(C)[SiH2]N1C	175 ± 3
C=CCNC(=C)[SiH2]N=C	265 ± 3  ([1,3] hydrogen shift)
C=N[SiH]1CCCN=C1C	353 ± 3